Retro-[4+2] cycloaddition: 12 computed examples (electronic energies, gas phase; products apart; closed-shell steps only; from a machine-learned potential, ±0.6 kcal/mol)

barrier, reaction energy in kcal/mol
CC1=C2CC2N=NC1 → C=C(C)C1=CC1.N#N: 10, -38
CC(=N)C1=COCOC1O → C=O.CC(=N)/C(C=O)=C\O: 26, +26
CC1C=C=NC(=O)C1 → C/C=C\C#N.C=C=O: 33, -9
CC1C=C=NC(=O)C1 → C#CN=C=O.C=CC: 39, +17
NC1=C(N)OC(O)CO1 → C=CO.NC(=O)C(N)=O: 44, -24
NCCC1=C(N)OCCC1 → C=C.C=C(CCN)C(N)=O: 47, +14
COC1(Cl)COC=NC1=O → C=C(Cl)OC.O=C=NC=O: 52, +13
CC1=C=CCCC1(F)OCN → C=C(F)OCN.C=CC#CC: 57, +19
CC1=C=C(O)CCC1 → C=C.C=C(C)C#CO: 58, +34
CC/N=C1/CN=C(C)CO1 → C=NC(=C)C.CCN=C=O: 60, +14
CC1(C)CC=CCC1(C)C → C=CC=C.CC(C)=C(C)C: 68, +42
C=C1C=C(F)CSC1 → C=C=CC(=C)F.C=S: 69, +61